Easiest reactions found, calculated (gas phase, electronic energies; reactants and products apart; closed-shell steps only)

reaction, barrier, reaction energy (kcal/mol)
C=C(OC)C(=C=NN)CC -> C=C(OC)/C(=C/N=N)CC | 62.9 ± 0.7 | -9.1 ± 0.7
C=C(OC)C(=C=NN)CC -> C#CC(=C=NN)CC.CO | 80.4 ± 0.7 | 36.3 ± 0.7
BC.O=C(O)CC(F)F -> CBOC(=O)CC(F)F.[H][H] | 18.1 ± 0.6 | -23.8 ± 0.6
BC.O=C(O)CC(F)F -> C[BH2-]/[O+]=C(/O)CC(F)F | 28.5 ± 0.6 | -10.9 ± 0.6
BC.O=C(O)CC(F)F -> BCC(F)CC(=O)O.F | 87.1 ± 0.7 | -4.8 ± 0.6
N#Cc1ccc(CC(=O)O)cc1.[N-]=[N+]=N -> N#CC1=CC=C(CC(=O)O)[C@@H]2NN=N[C@H]12 | 33.4 ± 1.1 | 7.3 ± 1.1
N#Cc1ccc(CC(=O)O)cc1.[N-]=[N+]=N -> N#C[C@@]12C=CC(CC(=O)O)=C[C@@H]1NN=N2 | 35.4 ± 1.1 | 14.4 ± 1.1
N#Cc1ccc(CC(=O)O)cc1.[N-]=[N+]=N -> N#CC1=C[C@@H]2N=NN[C@]2(CC(=O)O)C=C1 | 35.6 ± 1.1 | 7.4 ± 1.1
NO.O=C(O)CC(F)F -> ONC(O)(O)CC(F)F | 35.1 ± 0.6 | -3.4 ± 0.6
NO.O=C(O)CC(F)F -> NOC(O)(O)CC(F)F | 39.4 ± 0.7 | -2.4 ± 0.6
NO.O=C(O)CC(F)F -> O.O=C(CC(F)F)NO | 39.8 ± 0.6 | -2.1 ± 0.6
NO.O=C(O)CC(F)F -> NOC(=O)CC(F)F.O | 42.3 ± 0.6 | -2.1 ± 0.6
Nc1ccc(/C=C/CO)cc1 -> C=Cc1ccc(N)cc1.C=O | 71.2 ± 2.2 | 20.4 ± 0.8
[O-]/C=C1/CC=C=[NH+]1 -> O=CC1=CC[C]N1 | 11.8 ± 0.5 | -22.5 ± 0.5
[O-]/C=C1/CC=C=[NH+]1 -> O=CC1C=C[C]N1 | 17.4 ± 0.5 | -15.8 ± 0.5
[O-]/C=C1/CC=C=[NH+]1 -> C#CNC(=C)C=O | 23.8 ± 0.5 | -19.2 ± 0.6
[O-]/C=C1/CC=C=[NH+]1 -> O=CC1=NC=CC1 | 43.6 ± 0.5 | -56.0 ± 0.5